Isomers by computed energy, kJ/mol (gas phase, no zero-point energy; best shapes found; machine-learned potential, ±3 kJ/mol)

CC(=N)C(C)CC/C(C)=N\O < C[C@@H]1CC[C@](C)(N=O)[C@]1(C)N < CCCCC(C)(N=O)C(C)=N
0, 34, 80

C=C=C=NC(OCO)ON=C < C=C=C(CN=O)/N=C/OOC < C=C=C=NC(ON=C)OOC
0, 241, 260

[SiH3]OCC1=CCOCC1 < OCC1=C([SiH3])COCC1 < [SiH3][C@@H]1COCC[C@]12CO2 < C=C/C(CO)=C(/[SiH3])CO
0, 90, 132, 148

O=C(NC(F)F)NC(F)(F)F < O/C(=N/C(F)(F)F)NC(F)F < O/C(=N/C(F)F)NC(F)(F)F
0, 43, 60